Isomers by computed energy, kcal/mol (electronic energies, gas phase; best shapes found; machine-learned potential, ±0.5 kcal/mol)

| isomer | energy |
|---|---|
| C=C(C)OC(C)F | 0.0 |
| C/C=C/OC(C)F | 3.8 |
| C=CCOC(C)F | 7.5 |
| CC(F)OC1CC1 | 13.0 |
| CC[CH-]/[O+]=C(/C)F | 56.8 |